Computed barriers for different R in [R]COP(=O)(O)O ([1,3] hydrogen shift) (electronic energies, gas phase; lowest routes found; ±0.6 kcal/mol)

R = aminomethyl: NCCOP(=O)(O)O → NCC[OH+]P(=O)([O-])O

barrier, kcal/mol
NCCOP(=O)(O)O → NCC[OH+]P(=O)([O-])O: 43.5
CC(C)COP(=O)(O)O → CC(C)C[OH+]P(=O)([O-])O: 42.6
N#CCOP(=O)(O)O → N#CC[OH+]P(=O)([O-])O: 44.3
COC(=O)COP(=O)(O)O → COC(=O)C[OH+]P(=O)([O-])O: 46.4
N#CCCOP(=O)(O)O → N#CCC[OH+]P(=O)([O-])O: 45.9
O=P(O)(O)OCC1CC1 → O=P([O-])(O)[OH+]CC1CC1: 43.4
O=P(O)(O)OCOC(F)(F)F → O=P([O-])(O)[OH+]COC(F)(F)F: 47.1
CC(=O)OCOP(=O)(O)O → CC(=O)OC[OH+]P(=O)([O-])O: 46.9
C[Si](C)(C)COP(=O)(O)O → C[Si](C)(C)C[OH+]P(=O)([O-])O: 41.9
O=P(O)(O)OCc1ccncc1 → O=P([O-])(O)[OH+]Cc1ccncc1: 43.2
COCOP(=O)(O)O → COC[OH+]P(=O)([O-])O: 46.6
C=CCOP(=O)(O)O → C=CC[OH+]P(=O)([O-])O: 42.8